Calculated reactions, lowest barriers found (gas phase, electronic energies; reactants and products apart; from a machine-learned potential)

C=CC#CCl.Oc1nnon1

| product | barrier (kJ/mol) | reaction energy (kJ/mol) |
|---|---|---|
| OC12N=NON1CC=C=C2Cl | 171 ± 3 | 42 ± 3 |
| ClC=C=CCOc1nnon1 | 196 ± 4 | -74 ± 3 |
| ClC#CCCOc1nnon1 | 211 ± 3 | -61 ± 3 |
| C=CC#CCl.[O-]c1non[nH+]1 | 219 ± 3 | 78 ± 3 |

* * *

C=C(N=C=O)C(N)(S)C(C)C

| product | barrier (kJ/mol) | reaction energy (kJ/mol) |
|---|---|---|
| C=C1N=C([O-])SC1([NH3+])C(C)C | 132 ± 3 | 69 ± 3 |
| C=C(N=C=O)C([NH3+])([S-])C(C)C | 133 ± 3 | 87 ± 3 |
| C=C(N=C=O)C(=N)C(C)C.S | 182 ± 3 | 63 ± 3 |
| C=C1N=C(O)NC1(S)C(C)C | 212 ± 3 | -28 ± 3 |
| C=C1NC(=O)SC1(N)C(C)C | 244 ± 3 | -75 ± 3 |
| CC1=NC(=O)NC1(S)C(C)C | 293 ± 3 | -81 ± 3 |
| C=C=NC=O.CC(C)=C(N)S | 332 ± 3 | 199 ± 3 |

* * *

N/N=C1\OC2=NOC2(Cl)[SiH2]1

| product | barrier (kJ/mol) | reaction energy (kJ/mol) |
|---|---|---|
| N=N[C][SiH2]C1(Cl)ON=C1O | 96 ± 3 | 21 ± 3 |
| N#CO/C(=N\N)[SiH2]C(=O)Cl | 99 ± 9 | -233 ± 3 |
| N/N=C1\OC(N=O)=C(Cl)[SiH2]1 | 152 ± 9 | -45 ± 9 |
| NN=C=[SiH]C1(Cl)ONC1=O | 230 ± 3 | 52 ± 3 |
| NN1[C]N2OC(Cl)([SiH2]1)C2=O | 270 ± 3 | 30 ± 3 |

* * *

C=NC(S)/C(C)=C(/C)OO

| product | barrier (kJ/mol) | reaction energy (kJ/mol) |
|---|---|---|
| C=N[C@H]1S[C@]1(C)C(C)=O.O | 51 ± 9 | -273 ± 3 |

* * *

CC[C@H]1[C@H]2P[C@@H](NC)[C@@]12Br

| product | barrier (kJ/mol) | reaction energy (kJ/mol) |
|---|---|---|
| CC[C@H](Br)C1=CP[C@H]1NC | 193 ± 3 | -42 ± 3 |

* * *

OCCC1OCNN=C1CBr

| product | barrier (kJ/mol) | reaction energy (kJ/mol) |
|---|---|---|
| Br.C=C1N=NCOC1CCO | 165 ± 3 | 112 ± 3 |
| C=O.N=N/C(=C\CCO)CBr | 224 ± 3 | 148 ± 3 |
| BrC[C@]12NNCO[C@H]1CCO2 | 260 ± 3 | 6 ± 3 |
| N=COC(CCO)C(=N)CBr | 285 ± 9 | -63 ± 3 |
| C=CC1OCNN=C1CBr.O | 325 ± 3 | 57 ± 3 |
| C=O.CC1OCNN=C1CBr | 404 ± 3 | 80 ± 3 |

* * *

C=C=C(O)C1CNC1

| product | barrier (kJ/mol) | reaction energy (kJ/mol) |
|---|---|---|
| C=CC(=O)C1CNC1 | 203 ± 2 | -107 ± 2 |
| C=C/C(O)=C\CN=C | 208 ± 9 | -97 ± 2 |
| C=C1CNCC=C1O | 247 ± 9 | -178 ± 2 |
| CC1=C(O)C2CN1C2 | 287 ± 2 | -13 ± 2 |
| C1CNC1.C=C=C=O | 397 ± 3 | 90 ± 2 |

* * *

CC(=S)SN=O.CC1(O)N=C1N

| product | barrier (kJ/mol) | reaction energy (kJ/mol) |
|---|---|---|
| C[C@]1(O[C@](C)(S)SN=O)N=C1N | 132 ± 4 | -26 ± 4 |